Calculated reactions (electronic energies, gas phase; reactants and products apart; closed-shell steps only; from a machine-learned potential)

C=C(F)C1=NNC[CH:1]([CH3:2])[O:3]1 → C=C(F)/C(=N/NC[CH:1]=[CH2:2])[OH:3] (rearrangement): broken C1-O3, C2-H4; formed O3-H4; activation energy 275 ± 3 kJ/mol; ΔE = +62 ± 3 kJ/mol

C=C(F)C1=[N:1][NH:2][CH2:3]C(C)O1 → C=C(F)C(OC(C)[CH:3]=[NH:2])=[NH:1] (rearrangement): broken N1-N2, C3-H4; formed N1-H4; activation energy 302 ± 9 kJ/mol; ΔE = -35 ± 3 kJ/mol

C=C(F)C1=N[NH:1]C[CH:2](C)O1 → C=C(F)C1=N[NH2+:1]C[C-:2](C)O1 (hydrogen shift): broken C2-H3; formed N1-H3; activation energy 322 ± 3 kJ/mol; ΔE = +286 ± 3 kJ/mol

C=C(F)C1=[N:1]N[CH2:2][CH:3](C)[O:4]1 → C=C(F)C([NH:1]N/[CH:2]=[CH:3]/C)=[O:4] (rearrangement): broken C2-H5, C3-O4; formed N1-H5; activation energy 323 ± 3 kJ/mol; ΔE = +7 ± 3 kJ/mol

C=C(F)C1=N[NH:1][CH2:2]C(C)O1 → C=C(F)C1=N[NH2+:1][CH-:2]C(C)O1 ([1,2] hydrogen shift): broken C2-H3; formed N1-H3; activation energy 341 ± 3 kJ/mol; ΔE = +227 ± 3 kJ/mol

CC1C[NH:2]N=C(C(F)=[CH2:1])O1 → CC1C[N:2]=N/C(=C(/F)[CH3:1])O1 ([1,5] hydrogen shift): broken N2-H3; formed C1-H3; activation energy 389 ± 3 kJ/mol; ΔE = +40 ± 3 kJ/mol


CC1O[S:2](=[O:1])[O:3][S:4]1 → CC1O[S:2][O:1][S:4]1=[O:3] ([2,2] sigmatropic shift): broken S2-O3; formed O1-S4; activation energy 123 ± 2 kJ/mol; ΔE = +72 ± 2 kJ/mol

C[CH:1]1OS(=[O:2])[O:3][S:4]1 → C[C:1](OS([OH:2])=[O:3])=[S:4] (rearrangement): broken C1-H5, O3-S4; formed O2-H5; activation energy 242 ± 9 kJ/mol; ΔE = -56 ± 2 kJ/mol

O=[S:2]1OC([CH3:1])S[O:3]1 → O=[S:2]1OC(S[OH:3])[CH2:1]1 (rearrangement): broken C1-H4, S2-O3; formed C1-S2, O3-H4; activation energy 318 ± 9 kJ/mol; ΔE = +75 ± 2 kJ/mol


C=CN1N(OC)[NH:3]1.CPC[C:1]1=[CH:2]C1 → C=CN1N(OC)[N:3]1[C:1]1(CPC)C[CH2:2]1 (addition): broken N3-H4; formed C1-N3, C2-H4; activation energy 182 ± 4 kJ/mol; ΔE = -171 ± 4 kJ/mol


CC(/C(C)=C(/C)C#[CH:1])=[O:2] → CC1=C=[CH:1][O:2]C(C)=C1C (ring closure (ring of 6)): formed C1-O2; activation energy 121 ± 2 kJ/mol; ΔE = +74 ± 2 kJ/mol

C/C(C#[CH:1])=[C:2](\C)C(=O)[CH3:3] → CC(=C=[CH2:1])[C:2]1(C)C(=O)[CH2:3]1 (rearrangement): broken C3-H4; formed C1-H4, C2-C3; activation energy 267 ± 9 kJ/mol; ΔE = +101 ± 2 kJ/mol

C/C(C(=O)[CH3:3])=C(\C)[C:2]#[CH:1] → CC1=C(C)[C:2](=[CH2:1])[CH2:3]C1=O (rearrangement): broken C3-H4; formed C1-H4, C2-C3; activation energy 305 ± 2 kJ/mol; ΔE = -175 ± 2 kJ/mol

C/C(C#[CH:1])=C(\C)[C:2](=O)[CH3:3] → CC(=C=[CH:1][CH3:3])C(C)=[C:2]=O ([1,5] shift of a group): broken C2-C3; formed C1-C3; activation energy 317 ± 2 kJ/mol; ΔE = +10 ± 2 kJ/mol


C(C=[S:3])#[CH:2].CC(C)C1C[CH2:1]1 → CC(C)[C@@H]1C[C@H:1]1[CH:2]=C=C[SH:3] (addition): broken C1-H4; formed C1-C2, H4-S3; activation energy 194 ± 3 kJ/mol; ΔE = -113 ± 3 kJ/mol

C([C:3]#[CH:2])=[S:4].CC(C)C1C[CH2:1]1 → CC(C)[C@H]1C[C@@H:1]1[CH2:2][C:3]1=C[S:4]1 (two become one): broken C1-H5; formed C1-C2, H5-C2, C3-S4; activation energy 233 ± 3 kJ/mol; ΔE = -51 ± 3 kJ/mol

C(C=[S:3])#[CH:2].CC(C1CC1)[CH3:1] → CC(C1CC1)[CH2:1][CH:2]=C=C[SH:3] (addition): broken C1-H4; formed C1-C2, H4-S3; activation energy 253 ± 3 kJ/mol; ΔE = -104 ± 3 kJ/mol


O=N[C:1]#C[S:2][CH2:3][CH:4]1CNC1 → C1NC[C:4]1=[CH2:3].O=N[CH:1]=C=[S:2] (fragmentation): broken S2-C3, C4-H5; formed C1-H5; activation energy 144 ± 3 kJ/mol; ΔE = +22 ± 3 kJ/mol

C([N:2]=[O:1])#[C:3]SCC1CNC1 → C(#[N:2])[C:3](SCC1CNC1)=[O:1] ([1,3] shift of a group): broken O1-N2; formed O1-C3; activation energy 258 ± 3 kJ/mol; ΔE = -377 ± 3 kJ/mol

O=NC#CSC[CH:1]1C[NH:3][CH2:2]1 → O=NC#CSC[CH:1]1C[N:3]1[CH3:2] (rearrangement): broken C1-C2, N3-H4; formed C1-N3, C2-H4; activation energy 443 ± 9 kJ/mol; ΔE = +27 ± 3 kJ/mol


OC1=C[CH:1]([Cl:2])S[CH2:3]1 → Oc1c[cH:1]s[cH:3]1.[ClH:2] (loss of hydrogen chloride): broken C1-Cl2, C3-H4; formed Cl2-H4; activation energy 126 ± 2 kJ/mol; ΔE = +1 ± 2 kJ/mol

OC1=[CH:1][CH:2]([Cl:3])[S:4][CH2:5]1 → OC([CH:1]([CH:2]=[S:4])[Cl:3])=[CH2:5] (rearrangement): broken C2-Cl3, S4-C5; formed C1-Cl3; activation energy 261 ± 9 kJ/mol; ΔE = +85 ± 2 kJ/mol

ClC1C=[C:2]([OH:1])[CH2:3]S1 → ClC(C=[C:2]=[O:1])S[CH3:3] (rearrangement): broken O1-H4, C2-C3; formed C3-H4; activation energy 374 ± 2 kJ/mol; ΔE = +64 ± 2 kJ/mol


C[C@:1]1(N=[C:2]=S)C[C@H:3]1[OH:4] → C/[C:1](C[CH:3]=[O:4])=N/[CH:2]=S (rearrangement): broken C1-C3, O4-H5; formed C2-H5; activation energy 170 ± 2 kJ/mol; ΔE = -10 ± 2 kJ/mol

C[C@:1]1([N:2]=C=S)[CH2:3][C@H:4]1[OH:5] → C[C:1](=[CH2:3])[CH:4]=[O:5].S=C=[NH:2] (fragmentation): broken C1-N2, C3-C4, O5-H6; formed N2-H6; activation energy 183 ± 3 kJ/mol; ΔE = -5 ± 2 kJ/mol

C[C@]1(N=[C:1]=[S:2])C[C@H]1[OH:3] → C[C@]12C[C@H]1[O:3][C:1]([SH:2])=N2 (rearrangement): broken O3-H4; formed C1-O3, S2-H4; activation energy 211 ± 3 kJ/mol; ΔE = +1 ± 2 kJ/mol

O[C@@H]1C[C@:2]1([CH3:1])[N:3]=C=[S:4] → C(#[N:3])[SH:4].OC1C[C:2]1=[CH2:1] (fragmentation): broken C1-H5, C2-N3; formed S4-H5; activation energy 234 ± 2 kJ/mol; ΔE = +181 ± 2 kJ/mol

C[C@]1([N:1]=[C:2]=S)C[C@H]1[OH:3] → C[C@]12C[C@H]1[O:3][C:2](=S)[NH:1]2 (rearrangement): broken O3-H4; formed N1-H4, C2-O3; activation energy 305 ± 4 kJ/mol; ΔE = -33 ± 2 kJ/mol


C[C@@H]1[C@@H](C)CN[C@:1](C)([NH2:2])[O:3]1 → C[C@H]([C@@H](C)CN[C:1](C)=[NH:2])[OH:3] (rearrangement): broken C1-O3, N2-H4; formed O3-H4; activation energy 180 ± 3 kJ/mol; ΔE = +18 ± 3 kJ/mol

C[C@H]1C[NH:1][C@:2](C)([NH2:3])O[C@@H]1C → C[C@@H](C[NH2:1])[C@@H](C)O[C:2](C)=[NH:3] (rearrangement): broken N1-C2, N3-H4; formed N1-H4; activation energy 242 ± 3 kJ/mol; ΔE = +39 ± 3 kJ/mol

C[C@H]1CN[C@:1](C)([NH2:2])[O:3][C@@H:4]1C → C[C@@H](CN[C:1](C)=[O:3])[C@@H:4](C)[NH2:2] (rearrangement): broken C1-N2, O3-C4; formed N2-C4; activation energy 297 ± 3 kJ/mol; ΔE = -42 ± 3 kJ/mol

C[C@H]1CN[C@](C)(N)[O:1][C@@H:2]1[CH3:3] → C[C@@H](CN[C@](C)(N)[OH:1])[CH:2]=[CH2:3] (rearrangement): broken O1-C2, C3-H4; formed O1-H4; activation energy 314 ± 3 kJ/mol; ΔE = +67 ± 3 kJ/mol


C[C:2](C#[CH:1])(CNN)[CH:3]=[CH2:4] → C[C:2](=C=[CH2:1])CNN.[CH:3]#[CH:4] (loss of acetylene): broken C2-C3, C4-H5; formed C1-H5; activation energy 290 ± 3 kJ/mol; ΔE = +149 ± 3 kJ/mol

C#CC(C)(C=C)[CH2:1][NH:2][NH2:3] → C#CC(C)(C=C)[CH:1]=[NH:2].[NH3:3] (loss of ammonia): broken C1-H4, N2-N3; formed N3-H4; activation energy 300 ± 3 kJ/mol; ΔE = -53 ± 3 kJ/mol


C=C[C:1]1=[N:2][SiH2:3]/C(=C\CC)[S:4]1 → C=C[C:1]#[N:2].CC/C=C1\[SiH2:3][S:4]1 (fragmentation): broken C1-S4, N2-Si3; formed Si3-S4; activation energy 210 ± 3 kJ/mol; ΔE = +157 ± 3 kJ/mol

C=[CH:1]C1=[N:2][SiH2]/C(=C\CC)S1 → C=[C:1]=C1S/C(=C/CC)[SiH2][NH:2]1 ([1,3] hydrogen shift): broken C1-H3; formed N2-H3; activation energy 290 ± 3 kJ/mol; ΔE = +97 ± 3 kJ/mol


C[C@H:1]1[C@@H:2]2[O+:3]([BH2-][C@H]3OC3=O)[C@:4]12Br → C/[CH:1]=[C:4](Br)\[CH:2]=[O+:3]/[BH2-]C1OC1=O (rearrangement): broken C1-C2, O3-C4; activation energy 56 ± 3 kJ/mol; ΔE = -219 ± 3 kJ/mol

C[C@H:1]1[C@@H:2]2[O+:3]([BH2-][C@H]3OC3=O)[C@:4]12Br → C/[CH:1]=[CH:2]\[C:4](Br)=[O+:3]/[BH2-]C1OC1=O (rearrangement): broken C1-C4, C2-O3; activation energy 64 ± 3 kJ/mol; ΔE = -252 ± 3 kJ/mol

C[C@H]1[C@@H]2[O+:1]([BH2-:3][C@H:4]3[O:5][C:6]3=O)[C@@:2]21Br → C[C@H]1[C@H]([O:1][BH2:3])[C@:2]1(Br)[O:5][CH:4]=[C:6]=O (rearrangement): broken O1-C2, B3-C4, O5-C6; formed C2-O5; activation energy 67 ± 3 kJ/mol; ΔE = -246 ± 3 kJ/mol